Computed reactions and their energies (gas phase, no zero-point energy; relative to separate molecules; products in contact; ±4 kJ/mol)

CC(=O)OC(C)=[NH:1].c1c[nH:2]cn1>>CC(=O)OC(C)=[NH2+:1].c1c[n-:2]cn1
broken N2–H3; formed N1–H3
energy change 92 kJ/mol

CC(=N)O[C:1](C)=[O:2].c1n[cH:3]c[nH:4]1>>CC(=N)O[C@:1](C)([OH:2])[C@H:3]1C=[N:4]C=N1
broken N4–H5; formed C1–C3, O2–H5
energy change 27 kJ/mol

CC(=O)OC([CH3:1])=[NH:2].c1n[cH:4][cH:3][nH]1>>CC(=O)OC(=[CH2:1])[NH:2][CH:4]1N=CN[CH2:3]1
broken C1–H5; formed N2–C4, H5–C3
energy change 44 kJ/mol